Calculated reactions (gas phase, electronic energies)

reactant: C=CCC(=C=CO)C(=O)Br
product: C=CCC(O)C#CC(=O)Br
barrier: 1.60 ± 0.03 eV

reactant: C=CCC(=C=CO)C(=O)Br
product: C=CC/C(=C\C=O)C(=O)Br
barrier: 2.26 ± 0.03 eV

reactant: C=CCC(=C=CO)C(=O)Br
product: C=CCc1cc(O)oc1Br
barrier: 2.35 ± 0.03 eV

reactant: C=CCC(=C=CO)C(=O)Br
product: O=CC1=C(C(=O)Br)CCC1
barrier: 2.63 ± 0.03 eV

reactant: C=CCC(=C=CO)C(=O)Br
product: O=C(Br)C1=C=COCCC1
barrier: 3.21 ± 0.03 eV

reactant: C=N[C@]1(F)C[C@@H]1C
product: C=CC/C(F)=N\C
barrier: 1.55 ± 0.02 eV

reactant: C=N[C@]1(F)C[C@@H]1C
product: C/C=C\C(F)=N/C
barrier: 2.25 ± 0.09 eV

reactant: C=N[C@]1(F)C[C@@H]1C
product: C=NC(F)/C=C/C
barrier: 2.92 ± 0.09 eV